Calculated reactions, lowest barriers found (gas phase, electronic energies; products apart; closed-shell steps only; from a machine-learned potential, ±2 kJ/mol)

reaction, barrier, reaction energy (kJ/mol)
CCO/N=C\C(C)P>>C=C.CC(P)CN=O,268,+156
CCO/N=C\C(C)P>>CCON[C]C(C)P,330,+166